Calculated start, saddle point and product (gas phase, no zero-point energy; ±0.8 kcal/mol)

COCCCP(=O)(OC)OC → COCCC=P(O)(OC)OC ([1,3] hydrogen shift)

Start (Å)
C -0.10 0.41 0.47
C 0.67 -0.71 1.17
C 2.05 -0.26 1.59
P -1.79 -0.05 0.11
O -2.58 -0.51 1.24
O -1.59 -1.10 -1.06
C -2.69 -1.95 -1.40
O -2.46 1.22 -0.58
C -1.93 1.78 -1.78
O 2.77 0.11 0.44
C 4.07 0.54 0.76
H -0.15 1.29 1.11
H 0.42 0.70 -0.45
H 0.76 -1.57 0.51
H 0.12 -1.04 2.06
H 2.57 -1.07 2.11
H 1.98 0.59 2.28
H -3.44 -1.39 -1.96
H -3.15 -2.35 -0.49
H -2.30 -2.76 -2.01
H -2.68 2.45 -2.17
H -1.02 2.34 -1.57
H -1.72 1.00 -2.51
H 4.57 0.82 -0.16
H 4.64 -0.25 1.25
H 4.05 1.41 1.43

Saddle point (Å), 66.4 kcal/mol above the start
C -0.03 0.37 0.49
C 0.98 -0.74 0.74
C 2.26 -0.18 1.32
P -1.61 -0.03 0.02
O -2.31 0.00 1.39
O -1.79 -1.44 -0.67
C -3.08 -2.07 -0.67
O -2.34 1.03 -0.90
C -1.83 1.24 -2.22
O 2.87 0.64 0.34
C 4.08 1.19 0.79
H -1.20 0.43 1.64
H 0.39 1.25 -0.00
H 1.24 -1.28 -0.17
H 0.58 -1.47 1.45
H 2.95 -0.99 1.59
H 2.06 0.41 2.22
H -3.73 -1.58 -1.39
H -3.52 -2.01 0.32
H -2.93 -3.10 -0.96
H -2.51 1.94 -2.70
H -0.83 1.67 -2.17
H -1.80 0.31 -2.78
H 4.49 1.79 -0.02
H 4.80 0.41 1.06
H 3.92 1.83 1.67

Product (Å), 44.1 kcal/mol from the start
C 0.29 0.16 -0.45
C 1.30 -0.85 0.02
C 2.23 -0.33 1.11
P -1.32 0.03 -0.24
O -2.04 0.31 1.18
O -1.85 -1.44 -0.49
C -3.11 -1.88 0.01
O -2.14 1.04 -1.13
C -1.91 1.05 -2.55
O 3.01 0.72 0.57
C 3.86 1.28 1.53
H -1.55 0.98 1.65
H 0.64 1.08 -0.89
H 1.93 -1.18 -0.81
H 0.80 -1.74 0.40
H 2.89 -1.13 1.47
H 1.64 0.04 1.96
H -3.89 -1.16 -0.24
H -3.07 -2.00 1.09
H -3.32 -2.83 -0.46
H -2.71 1.63 -2.99
H -0.95 1.52 -2.76
H -1.91 0.04 -2.94
H 4.44 2.05 1.05
H 4.54 0.52 1.95
H 3.29 1.72 2.36

Bond lengths, start to saddle to product (Å; atoms in order): C1–H12 1.09, 1.64, 2.91; O5–H12 3.03, 1.22, 0.96